Lowest calculated barriers found (electronic energies, gas phase; products apart; machine-learned potential, ±0.8 kcal/mol)

{"reactant": "C#C/C=C/OC(C=C)CC(=O)O", "reactions_kcal_mol": [{"product": "C#CC(C=O)C/C=C\\CC(=O)O", "barrier": 30.6, "reaction_energy": -11.2, "type": "[3,3] sigmatropic shift"}, {"product": "C#CC/C=[O+]\\[C-](C=C)CC(=O)O", "barrier": 57.3, "reaction_energy": 44.2, "type": "[1,4] hydrogen shift"}, {"product": "C#C/C=C/O[C@@H]1CC(=O)O[C@H]1C", "barrier": 59.9, "reaction_energy": -9.2}, {"product": "C#C/C=C/OC(C)C=C.O=C=O", "barrier": 76.2, "reaction_energy": -5.5, "type": "loss of carbon dioxide"}]}

{"reactant": "C=CCO/C=C\\c1ccc(Cl)cc1", "reactions_kcal_mol": [{"product": "C=CCC(C=O)c1ccc(Cl)cc1", "barrier": 29.6, "reaction_energy": -14.8, "type": "[3,3] sigmatropic shift"}]}

{"reactant": "C=CC(CO)O/C=C/CC#N", "reactions_kcal_mol": [{"product": "N#CCC(C=O)C/C=C/CO", "barrier": 38.9, "reaction_energy": -15.4, "type": "[3,3] sigmatropic shift"}, {"product": "C/C=C/O/C=C/CC#N.C=O", "barrier": 48.6, "reaction_energy": 19.1, "type": "loss of formaldehyde"}, {"product": "C[C@@H]1OC[C@H]1O/C=C/CC#N", "barrier": 70.3, "reaction_energy": 6.3}, {"product": "C=CC(=C)O/C=C/CC#N.O", "barrier": 73.6, "reaction_energy": 7.1, "type": "loss of water"}]}

{"reactant": "C=CC(C#N)O/C=C/C1CC1", "reactions_kcal_mol": [{"product": "N#C/C=C/CC(C=O)C1CC1", "barrier": 28.4, "reaction_energy": -24.0, "type": "[3,3] sigmatropic shift"}, {"product": "C=CC=C=NC(C=O)C1CC1", "barrier": 35.2, "reaction_energy": 6.0, "type": "[3,3] sigmatropic shift"}, {"product": "C=C/C=C\\COC(C#N)C=C", "barrier": 60.7, "reaction_energy": -6.0}, {"product": "C=CC=C=N.O=C=CC1CC1", "barrier": 64.9, "reaction_energy": 24.5}, {"product": "C=CC1(O/C=C/C2CC2)C=N1", "barrier": 73.5, "reaction_energy": 33.7}]}

{"reactant": "C=CC(C=O)O/C=C/C#N", "reactions_kcal_mol": [{"product": "N#CC(C=O)C/C=C\\C=O", "barrier": 32.6, "reaction_energy": -15.9, "type": "[3,3] sigmatropic shift"}]}

{"reactant": "C=CCO/C=C\\c1ccc(N)cc1", "reactions_kcal_mol": [{"product": "C=CCC(C=O)c1ccc(N)cc1", "barrier": 32.0, "reaction_energy": -16.3, "type": "[3,3] sigmatropic shift"}, {"product": "C=CCO/C=C\\C1=CCC(=N)C=C1", "barrier": 81.5, "reaction_energy": 26.8, "type": "hydrogen shift"}]}